Calculated reactions (gas phase, no zero-point energy; relative to separate molecules)

C1=[CH:3]C[CH:4]=C1.C[C:1](F)=[O:2] → C[C@:1]1(F)[O:2][C@@H:3]2C=C[C@H:4]1C2 ([4+2] cycloaddition): formed C1-C4, O2-C3; energy change -1 ± 1 kcal/mol, activation energy 27 ± 1 kcal/mol

C1=C[CH:4]=[CH:3]C1.FC([CH3:1])=[O:2] → FC(=[CH2:1])[O:2][CH:4]1C=CC[CH2:3]1 (addition): broken C1-H5; formed O2-C4, H5-C3; energy change +14 ± 1 kcal/mol, activation energy 43 ± 1 kcal/mol

C1=[CH:3]C[CH:4]=C1.C[C:1](=O)[F:2] → C[C:1](=O)[C@H:3]1C=C[C@@H:4]([F:2])C1 (two become one): broken C1-F2; formed C1-C3, F2-C4; energy change -6 ± 1 kcal/mol, activation energy 49 ± 1 kcal/mol

C1=C[CH:4]=[CH:3]C1.FC([CH3:1])=[O:2] → FC(=[CH2:1])[O:2][CH:3]1CC=C[CH2:4]1 (addition): broken C1-H5; formed O2-C3, H5-C4; energy change +13 ± 1 kcal/mol, activation energy 49 ± 1 kcal/mol

C1=[CH:2]C[CH:3]=C1.O=C(F)[CH3:1] → O=C(F)[CH2:1][CH:3]1C=C[CH2:2]C1 (addition): broken C1-H4; formed C1-C3, H4-C2; energy change -18 ± 1 kcal/mol, activation energy 51 ± 1 kcal/mol

C1=C[CH:4]=[CH:3]C1.C[C:1](=O)[F:2] → C[C:1](=O)[C@H:4]1C=CC[C@H:3]1[F:2] (two become one): broken C1-F2; formed C1-C4, F2-C3; energy change -6 ± 1 kcal/mol, activation energy 51 ± 1 kcal/mol

* * *

C1=[CH:3]C[CH:4]=C1.O=C(F)Cc1c[cH:1][cH:2]s1 → O=C(F)CC1=C[C@@H:1]2[C@H:2](S1)[C@H:4]1C=C[C@@H:3]2C1 ([4+2] cycloaddition): formed C1-C3, C2-C4; energy change -12 ± 1 kcal/mol, activation energy 26 ± 1 kcal/mol

C1=C[CH:4]=C[CH2:3]1.F[C:1](Cc1cccs1)=[O:2] → F[C:1](Cc1cccs1)([OH:2])[CH:4]1C=C[CH:3]=C1 (addition): broken C3-H5; formed C1-C4, O2-H5; energy change -10 ± 1 kcal/mol, activation energy 38 ± 1 kcal/mol

C1=C[CH:4]=C[CH2:3]1.O=C(F)C[c:1]1scc[cH:2]1 → O=C(F)C[C:1]1([CH:4]2C=C[CH:3]=C2)SC=C[CH2:2]1 (addition): broken C3-H5; formed C1-C4, C2-H5; energy change -4 ± 1 kcal/mol, activation energy 42 ± 1 kcal/mol

C1=[CH:2]C[CH:3]=C1.O=C(F)Cc1c[cH:1]cs1 → O=C(F)Cc1c[c:1]([CH:2]2C=C[CH2:3]C2)cs1 (addition): broken C1-H4; formed C1-C2, H4-C3; energy change -21 ± 1 kcal/mol, activation energy 46 ± 1 kcal/mol

C1=C[CH:3]=CC1.O=C(F)C[c:1]1cc[cH:2]s1 → O=C(F)C[C@@H:1]1C=C[C@@H:2]([C:3]2=CCC=C2)S1 (addition): broken C3-H4; formed C1-H4, C2-C3; energy change -7 ± 1 kcal/mol, activation energy 58 ± 1 kcal/mol

* * *

C1=C[CH:4]=C[CH2:3]1.F[C:1](CC1CO1)=[O:2] → F[C@@:1](C[C@@H]1CO1)([OH:2])[CH:4]1C=C[CH:3]=C1 (addition): broken C3-H5; formed C1-C4, O2-H5; energy change -8 ± 1 kcal/mol, activation energy 37 ± 1 kcal/mol

C1=C[CH:4]=[CH:3]C1.FC([CH2:1]C1CO1)=[O:2] → F/C(=[CH:1]\C1CO1)[O:2][CH:3]1CC=C[CH2:4]1 (addition): broken C1-H5; formed O2-C3, H5-C4; energy change +10 ± 1 kcal/mol, activation energy 45 ± 1 kcal/mol

C1=[CH:2]C[CH:3]=C1.O=C(F)C[CH:1]1CO1 → O=C(F)C[C@@:1]1([C@H:2]2C=C[CH2:3]C2)CO1 (addition): broken C1-H4; formed C1-C2, H4-C3; energy change -23 ± 1 kcal/mol, activation energy 54 ± 1 kcal/mol

C1=CC[CH:3]=C1.F[C:1](CC1CO1)=[O:2] → F[C@:1](C[C@@H]1CO1)([OH:2])[C:3]1=CC=CC1 (addition): broken C3-H4; formed C1-C3, O2-H4; energy change -10 ± 1 kcal/mol, activation energy 61 ± 1 kcal/mol

* * *

C1=[CH:3]C[CH:4]=C1.NC[C:1](F)=[O:2] → NC[C@@:1]1(F)[O:2][C@H:4]2C=C[C@@H:3]1C2 ([4+2] cycloaddition): formed C1-C3, O2-C4; energy change -2 ± 1 kcal/mol, activation energy 26 ± 1 kcal/mol

C1=C[CH:3]=[CH:2]C1.N[CH2:1]C(=O)F → N[C@H:1](C(=O)F)[C@@H:3]1C=CC[CH2:2]1 (addition): broken C1-H4; formed C1-C3, H4-C2; energy change -18 ± 1 kcal/mol, activation energy 41 ± 2 kcal/mol

C1=[CH:2]C[CH:3]=C1.O=C(F)C[NH2:1] → O=C(F)C[NH:1][CH:3]1C=C[CH2:2]C1 (addition): broken N1-H4; formed N1-C3, H4-C2; energy change -13 ± 1 kcal/mol, activation energy 44 ± 1 kcal/mol

C1=C[CH:4]=[CH:3]C1.N[CH2:1]C(F)=[O:2] → N/[CH:1]=C(/F)[O:2][CH:3]1CC=C[CH2:4]1 (addition): broken C1-H5; formed O2-C3, H5-C4; energy change +10 ± 1 kcal/mol, activation energy 45 ± 1 kcal/mol

C1=C[CH:3]=[CH:2]C1.O=C(F)C[NH2:1] → O=C(F)C[NH:1][CH:2]1CC=C[CH2:3]1 (addition): broken N1-H4; formed N1-C2, H4-C3; energy change -12 ± 1 kcal/mol, activation energy 58 ± 1 kcal/mol